Calculated reaction energies (gas phase, electronic energies; products apart; closed-shell steps only; ±2 kJ/mol)

reaction, reaction energy (kJ/mol)
[BH3-]O[P+](OC)(OC)OC[N+](=O)[O-] -> BO[PH](OC)(OC)OC[N+](=O)[O-] | 17
[BH3-]O[P+](OC)(OC)OC[N+](=O)[O-] -> [BH3-]O[P+](OC)(OC)OCON=O | -26
[BH3-]O[P+](OC)(OC)OC[N+](=O)[O-] -> [BH3-][OH+]P1(OC)(OC)OC=[N+]([O-])O1 | 120
CSCCC(C)CN -> C=CC(C)CN.CS | 91
CSCCC(C)CN -> C=C(C)CCSC.N | 50
CSCCC(C)CN -> CSCCC(C)(C)N | -19
CSCCC(C)CN -> CCC(N)CCSC | -6
C=C(F)[C@@]12CC[C@@H]1C2 -> CC(F)=C1CC=CC1 | -127
C=C(F)[C@@]12CC[C@@H]1C2 -> C=C1CC/C1=C(/C)F | -37